Lowest calculated barriers found (electronic energies, gas phase; products apart; from a machine-learned potential, ±0.8 kcal/mol)

CCC[C@@H](O)N1C(=S)C[C@@H]1S

| product | reaction energy (kcal/mol) | barrier (kcal/mol) | kind |
|---|---|---|---|
| CCCC(O)/N=C(\S)CC=S | 8.8 | 41.2 |  |
| CCCC(O)[NH+]1C(=S)CC1[S-] | 35.2 | 44.4 | [1,3] hydrogen shift |
| CCCC(O)NC(=S)CC=S | -3.3 | 47.2 |  |
| CC/C=C\O.SC1=NC(S)C1 | 39.3 | 56.3 |  |
| CCCC(O)N(C=S)C(C)=S | -5.0 | 72.6 |  |
| CCC[C@@H](O)N1C(S)=C[C@@H]1S | 26.6 | 78.4 | [1,3] hydrogen shift |